[1,2] shift of a group: 6 computed examples (gas phase, no zero-point energy; closed-shell steps only)

(barrier, reaction energy; kcal/mol)
- C/[NH+]=C(\C)[B-](C)=O → CNC(C)(C)B=O: 26.6 ± 0.5, -14.6 ± 0.5
- C=C1C[C@H](C=O)[C@@]1(F)N=O → C=C1CC(C=O)[N+]([O-])=C1F: 29.3 ± 0.7, -26.7 ± 0.7
- CCSC(F)(Br)[Si](C)(C)C → CC[S+](F)[C-](Br)[Si](C)(C)C: 51.2 ± 0.7, 24.1 ± 0.7
- CC(C)(C)C([SiH3])ON → CC(C)(C)C([SiH3])[NH2+][O-]: 53.0 ± 2.1, 12.4 ± 0.6
- CPC(Cl)=C(C)C → CC(C)=C=[PH](C)Cl: 54.0 ± 0.5, 18.4 ± 0.5
- CCCCCSN → CCCCC[NH2+][S-]: 80.7 ± 0.5, 17.1 ± 0.5